Isomers by computed energy, kJ/mol (gas phase, electronic energies; best shapes found; from a machine-learned potential, ±3 kJ/mol)

| isomer | energy |
|---|---|
| CC#CC1=CCCSC1=O | 0 |
| CC=C=C1C(=O)S[C@@H]2C[C@H]12 | 32 |
| CC#CC(=C=O)/C=C\CS | 129 |
| CC1=C2C3=C(O1)SCCC23 | 294 |